[4+2] cycloaddition, calculated reaction energy and barrier (gas phase, no zero-point energy; relative to separate molecules)

reaction energy, barrier in kcal/mol
FC#C/C=C\S.NCC1=C(N=S)OO1>>NCC12OOC1=NSC(F)=C2/C=C\S  -86 ± 2  2 ± 2
C=CC(=S)C=S.C[C@@H]1C(=S)[C@@H]1Br>>C[C@H]1[C@@H](Br)[C@]12SCC=C(C=S)S2  -51 ± 1  3 ± 1
C=CC(=S)N=S.CN1C=C1OP>>CN1[C@@H]2CC=C(N=S)S[C@@]21OP  -85 ± 2  3 ± 2
C=C(N)CN=O.CC(Cl)=C=NCl>>CC1(Cl)/C(=N/Cl)CC(=[NH2+])CN1[O-]  -38 ± 1  8 ± 1
C/C=N\C#CBr.CN1NC=C1Cl>>C[C@@H]1N=C=C(Br)[C@]2(Cl)[C@H]1NN2C  -34 ± 1  13 ± 1
NOC#CSBr.O=CC1=CCP1>>NOC1=C(SBr)C2CPC2=CO1  -57 ± 1  19 ± 1
CC=C=C=CCl.CSc1ccco1>>CC=C=C1[C@@H](Cl)[C@@H]2C=C[C@@]1(SC)O2  -22 ± 1  22 ± 1
C=C/C(Br)=N\O.CO/C=C\N=S>>C=C[C@@]1(Br)SN=C[C@@H](OC)N1O  -32 ± 2  22 ± 2
C/C=N\C#CBr.CN1NC=C1Cl>>C[C@@H]1N=C=C(Br)[C@@]2(Cl)[C@@H]1NN2C  -34 ± 1  25 ± 1
Cn1onc(SN)c1=S.S=C=C=CCl>>CN1ON=C(SN)[C@@]12SSC#C[C@@H]2Cl  22 ± 1  32 ± 1
COC(=S)ON.F/C=C1\CC=N1>>CO[C@@]1(ON)S[C@@H]2CC(=N2)[C@@H]1F  16 ± 1  34 ± 1
COC(=S)ON.F/C=C1\CC=N1>>CO[C@@]1(ON)S[C@H]2CC(=N2)[C@H]1F  16 ± 1  34 ± 1